Lowest calculated barriers found (gas phase, electronic energies; relative to separate molecules)

reaction, reaction energy, barrier (kcal/mol)
C=C1[C@@H](C)CS[C@H]1S >> C=C(C=S)C(C)CS  11.6 ± 0.6  42.0 ± 0.6
C=C1[C@@H](C)CS[C@H]1S >> C[C@H]1CS[C@H]2S[C@]21C  -9.8 ± 0.6  48.9 ± 0.6
C=C1[C@@H](C)CS[C@H]1S >> C/C(=C\S)C(C)C=S  14.3 ± 0.6  69.2 ± 2.1
C=C1[C@@H](C)CS[C@H]1S >> C/C(=C/S)C(C)C=S  13.8 ± 0.6  73.0 ± 2.1
C#CCC=C=O.C=CC(=C)F >> O=C=CCC1=CCC=C(F)C1  -61.0 ± 0.8  26.1 ± 0.8
C#CCC=C=O.C=CC(=C)F >> C#CC(C=C=O)C/C=C(\C)F  -23.4 ± 0.8  38.3 ± 2.1
C#CCC=C=O.C=CC(=C)F >> C#CCC#COC(C)C(=C)F  16.5 ± 0.8  46.4 ± 0.8
CSC#C/C=N\CO >> CSC=C=C/N=C/O  -12.2 ± 0.6  38.4 ± 0.6
CSC#C/C=N\CO >> CS[C]/C=C/N=C/O  10.2 ± 0.6  40.5 ± 0.6
CSC#C/C=N\CO >> C=N/C=C(\O)[C]SC  18.9 ± 0.6  53.5 ± 0.6
CSC#C/C=N\CO >> CC(=C=S)/C=N\CO  -13.6 ± 0.6  64.4 ± 2.1
CC1(N)CN=C(N)P(Cl)C1=S >> C[C@]12CN=C(N)P(Cl)[C@@]1(S)N2  12.5 ± 0.8  44.3 ± 0.8
CC1(N)CN=C(N)P(Cl)C1=S >> CC1(N)CNC(=N)P(Cl)C1=S  2.0 ± 0.8  47.9 ± 0.8
CC1(N)CN=C(N)P(Cl)C1=S >> CC(N)(CN=C=N)C(=S)PCl  24.0 ± 0.8  60.0 ± 0.8